Reactions found by calculation (gas phase, no zero-point energy; reactants and products apart; closed-shell steps only; machine-learned potential)

C=C[C@@H](C)[O:1][C@@H:2](CN)[OH:3]>>C=CC(C)[OH:1].NC[CH:2]=[O:3]
broken O1-C2, O3-H4; formed O1-H4
Ea = 200 ± 3 kJ/mol   ΔE = 64 ± 3 kJ/mol

C[C@@H](O[C@@H](CN)[OH:3])[CH:2]=[CH2:1]>>C[C@H]1OC(CN)[O:3][C@@H:2]1[CH3:1]
broken O3-H4; formed C1-H4, C2-O3
Ea = 242 ± 3 kJ/mol   ΔE = -47 ± 3 kJ/mol

C[C@H:2](C=[CH2:1])[O:3][C@@H:4](CN)[OH:5]>>C/[CH:2]=C/[CH2:1][OH:5].NC[CH:4]=[O:3]
broken C2-O3, C4-O5; formed C1-O5
Ea = 280 ± 3 kJ/mol   ΔE = 69 ± 3 kJ/mol

C=C[C@@H:1]([CH3:2])[O:3][C@H](O)CN>>C=C[CH:1]=[CH2:2].NCC(O)[OH:3]
broken C1-O3, C2-H4; formed O3-H4
Ea = 285 ± 3 kJ/mol   ΔE = 53 ± 3 kJ/mol

C=C[C@@H](C)O[C@H:1]([OH:2])[CH2:3]N>>C=CC(C)O/[CH:1]=[CH:3]\N.[OH2:2]
broken C1-O2, C3-H4; formed O2-H4
Ea = 300 ± 3 kJ/mol   ΔE = 75 ± 3 kJ/mol

ClCCC[NH2:1].N=C(CO)[CH:3]=[CH2:2]>>N=C(CO)[CH2:3][CH2:2][NH:1]CCCCl
broken N1-H4; formed N1-C2, H4-C3
Ea = 164 ± 3 kJ/mol   ΔE = -64 ± 3 kJ/mol

CN[CH:1]1CC1=[NH:2].OCS/[N:3]=[CH:4]\F>>CN[C:1]1=C([NH:2][CH:4](F)[NH:3]SCO)C1
broken C1-H5; formed N2-C4, H5-N3
Ea = 183 ± 4 kJ/mol   ΔE = -25 ± 4 kJ/mol

CC1(F)[NH:1][N:2]1[F:3].CC1NN1CN>>CC1(F)[N:1]=[N:2]1.CC1NN1CN.[FH:3]
broken N1-H4, N2-F3; formed F3-H4
Ea = 46 ± 4 kJ/mol   ΔE = -134 ± 4 kJ/mol

F[C@H]1CC[C@@H:2]2[NH:3]C[N:4]2C1=[O:1]>>FC1CC/[CH:2]=[N:3]/C/[N:4]=C/1[OH:1]
broken C2-N4, N3-H5; formed O1-H5
Ea = 172 ± 3 kJ/mol   ΔE = 145 ± 3 kJ/mol

O=C1[C@H](F)CC[C@H:1]2[NH:2][CH2:3][N:4]12>>O=C1C(F)CC[CH:1]=[N:4]1.[NH:2]=[CH2:3]
broken C1-N2, C3-N4
Ea = 188 ± 3 kJ/mol   ΔE = 69 ± 3 kJ/mol

O=C1[C@H](F)CC[C@H:1]2[NH:2][CH2:3][N:4]12>>O=C(C(F)CC[CH:1]=[NH:2])[N:4]=[CH2:3]
broken C1-N4, N2-C3
Ea = 191 ± 3 kJ/mol   ΔE = 40 ± 3 kJ/mol

F[C@@H]1C[CH2:2][C@H:3]2NC[N:4]2C1=[O:1]>>FC1C/[CH:2]=[CH:3]/NC/[N:4]=C/1[OH:1]
broken C2-H5, C3-N4; formed O1-H5
Ea = 297 ± 3 kJ/mol   ΔE = 134 ± 3 kJ/mol

C([C@H:3]1N2CC(C2)[C@@H:2]1[CH3:1])=[S:4]>>C(=[CH:3]\N1CC([CH:2]=[CH2:1])C1)/[SH:4]
broken C1-H5, C2-C3; formed S4-H5
Ea = 176 ± 3 kJ/mol   ΔE = 12 ± 3 kJ/mol

C[C@H]1C2C[N:1]([CH2:2]2)[C@@H:3]1C=[S:4]>>C[C@@H]([C@H]1C[N:1]=[CH:2]1)/[CH:3]=C\[SH:4]
broken N1-C3, C2-H5; formed S4-H5
Ea = 179 ± 3 kJ/mol   ΔE = -6 ± 3 kJ/mol

COC(=[O:1])[CH:2]1CC=NC1>>CO/C([OH:1])=[C:2]1\CC=NC1
broken C2-H3; formed O1-H3
Ea = 316 ± 3 kJ/mol   ΔE = 118 ± 3 kJ/mol

CO[C:1](C1C[N:4]=C[CH2:3]1)=[O:2]>>CO[C@@:1]1([OH:2])[C@H]2C[N:4]1C=[CH:3]2
broken C3-H5; formed C1-N4, O2-H5
Ea = 318 ± 3 kJ/mol   ΔE = 261 ± 3 kJ/mol

COC(=O)C1C[CH:1]=[N:2]C1>>COC(=O)C1C[C:1][NH:2]C1
broken C1-H3; formed N2-H3
Ea = 328 ± 3 kJ/mol   ΔE = 137 ± 3 kJ/mol

CO[C:1](C1C[CH:3]=N[CH2:4]1)=[O:2]>>CO[C@:1]1([OH:2])[C@@H]2C[C@H:3]1N=[CH:4]2
broken C4-H5; formed C1-C3, O2-H5
Ea = 335 ± 3 kJ/mol   ΔE = 198 ± 3 kJ/mol

COC(=O)C1CN=[CH:2][CH2:1]1>>COC(=O)C(C[N+]#[C-:2])[CH3:1]
broken C1-C2, C2-H3; formed C1-H3
Ea = 338 ± 3 kJ/mol   ΔE = 67 ± 3 kJ/mol

CO[C:1](C1C[CH:3]=N[CH2:4]1)=[O:2]>>CO[C@H:1]1[C@H]2C[C@H:3](N=[CH:4]2)[O:2]1
broken C4-H5; formed C1-H5, O2-C3
Ea = 377 ± 3 kJ/mol   ΔE = 112 ± 3 kJ/mol

C[C:1]1(N)C=CN[O:2]1>>C/[C:1](N)=C\C=[NH+]/[O-:2]
broken C1-O2
Ea = 99 ± 2 kJ/mol   ΔE = 13 ± 2 kJ/mol

C[C:1]1([NH2:2])C=C[NH:3]O1>>C[c:1]1cc[n:3]o1.[NH3:2]
broken C1-N2, N3-H4; formed N2-H4
Ea = 164 ± 2 kJ/mol   ΔE = -63 ± 2 kJ/mol

N[C:2]1([CH3:1])C=C[NH:3]O1>>N[c:2]1cc[n:3]o1.[CH4:1]
broken C1-C2, N3-H4; formed C1-H4
Ea = 271 ± 2 kJ/mol   ΔE = -49 ± 2 kJ/mol

C1C/C(=C2/[CH2:2][S:3]2)C1=[O:1]>>C1CC2=C1C(=[S:3])[CH2:2][O:1]2
broken C2-S3; formed O1-C2
Ea = 114 ± 3 kJ/mol   ΔE = 25 ± 2 kJ/mol

O=C1C[CH2:1]/C1=C1/[CH2:2][S:3]1>>O=C1C[CH:1]=C1C(=[CH2:2])[SH:3]
broken C1-H4, C2-S3; formed S3-H4
Ea = 191 ± 9 kJ/mol   ΔE = -22 ± 2 kJ/mol

C1C/C(=C2\S[CH2:2]2)C1=[O:1]>>C1CC([OH:1])=C1C1=[CH:2]S1
broken C2-H3; formed O1-H3
Ea = 217 ± 2 kJ/mol   ΔE = 131 ± 2 kJ/mol

CC(CN)C(N)=[C:1]=C1[NH:2][O:3]1>>CC(CN)/C(N)=[C:1]1\C(=[O:3])[NH:2]1
broken N2-O3; formed C1-N2
Ea = 65 ± 9 kJ/mol   ΔE = -214 ± 3 kJ/mol

CC(CN)C(N)=C=[C:1]1N[O:2]1>>CC(CN)C(N)=C=[C:1]=[NH+][O-:2]
broken C1-O2
Ea = 123 ± 3 kJ/mol   ΔE = -5 ± 3 kJ/mol

CC(C[NH2:1])[C:2](N)=[C:3]=C1NO1>>C[C@H]1C[NH:1][C@@:2]1(N)/[CH:3]=C1\NO1
broken N1-H4; formed N1-C2, C3-H4
Ea = 225 ± 3 kJ/mol   ΔE = -22 ± 3 kJ/mol

CC(CN)C(N)=C=[C:1]1[NH:2][O:3]1>>CC(CN)C(N)=C=[C:1]=[N:2][OH:3]
broken C1-O3, N2-H4; formed O3-H4
Ea = 227 ± 3 kJ/mol   ΔE = -77 ± 3 kJ/mol

C[CH:1](CN)C(N)=C=[C:2]1O[NH:3]1>>C/[C:1](CN)=C(\N)C#[C:2]O[NH2:3]
broken C1-H4, C2-N3; formed N3-H4
Ea = 239 ± 3 kJ/mol   ΔE = 6 ± 3 kJ/mol

C1NC(=[O:1])[NH:2]CO1>>C1NC([OH:1])=[N:2]CO1
broken N2-H3; formed O1-H3
Ea = 189 ± 2 kJ/mol   ΔE = 44 ± 2 kJ/mol

O=C1NC[O:3][CH2:2][NH:1]1>>O=C(NC[OH:3])[N:1]=[CH2:2]
broken N1-H4, C2-O3; formed O3-H4
Ea = 289 ± 2 kJ/mol   ΔE = 38 ± 2 kJ/mol

O=[C:1]1NC[O:4][CH2:3][NH:2]1>>O=[C:1]1NC[O:4]1.[NH:2]=[CH2:3]
broken C1-N2, C3-O4; formed C1-O4
Ea = 307 ± 2 kJ/mol   ΔE = 156 ± 2 kJ/mol

O=[C:1]1[NH:2]COC[NH:3]1>>O=[C:1]=[N:2]COC[NH2:3]
broken C1-N3, N2-H4; formed N3-H4
Ea = 336 ± 2 kJ/mol   ΔE = 66 ± 2 kJ/mol

O=[C:1]1NCO[CH2:2][NH:3]1>>O=[CH:1]NCO[CH:2]=[NH:3]
broken C1-N3, C2-H4; formed C1-H4
Ea = 366 ± 2 kJ/mol   ΔE = 42 ± 2 kJ/mol

C#C[C@@H](CO)[C@@H:1]1C(C)=N[NH:2]1>>C#CC(CO)/[CH:1]=C(/C)N=[NH:2]
broken C1-N2
Ea = 170 ± 3 kJ/mol   ΔE = -10 ± 3 kJ/mol

CC1=[N:4]N[C@@H:3]1[C@@H:2](C#[CH:1])CO>>CC1=[CH:3]N[N:4]1[CH:1]=C=[CH:2]CO
broken C2-C3; formed C1-N4
Ea = 207 ± 3 kJ/mol   ΔE = 63 ± 3 kJ/mol

C#C[C@@H](CO)[C@H:1]1NN=[C:2]1C>>C#C[C@@H](CO)[C:1]1=[NH+][N-][C@H:2]1C
broken C1-H3; formed C2-H3
Ea = 216 ± 3 kJ/mol   ΔE = 120 ± 3 kJ/mol

C[C:4]1=N[NH:3][C@@H]1[C@H](CO)[C:2]#[CH:1]>>C[C@@:4]12N=[N:3][C@@H]1[C@H](CO)[CH:2]=[CH:1]2
broken N3-H5; formed C1-C4, C2-H5
Ea = 365 ± 10 kJ/mol   ΔE = -128 ± 3 kJ/mol

C#C[C@@H:1](CO)[C@@H:2]1C(C)=N[NH:3]1>>C#C[CH2:1]CO.CC1=N[N:3]=[CH:2]1
broken C1-C2, N3-H4; formed C1-H4
Ea = 373 ± 3 kJ/mol   ΔE = 196 ± 3 kJ/mol